Calculated reaction energies (electronic energies, gas phase; products apart; closed-shell steps only; machine-learned potential, ±3 kJ/mol)

Reactions of C[C@H](F)[C@@](O)(CN)CCl
- C[C@@H](O)[C@](F)(CN)CCl: ΔE 17 kJ/mol
- CC(F)/C(=C\N)CCl.O: ΔE 56 kJ/mol  (loss of water)
- C/C(F)=C(\CN)CCl.O: ΔE 71 kJ/mol  (loss of water)
- C=C(O)C(C)F.C=N.Cl: ΔE 177 kJ/mol
- CC(F)C(=O)CN.CCl: ΔE 68 kJ/mol  (loss of chloromethane)
- CCF.NCC(=O)CCl: ΔE 81 kJ/mol
- C=N.C[C@H](F)[C@H](O)CCl: ΔE 111 kJ/mol